Isomers by computed energy, kcal/mol (gas phase, no zero-point energy; best shapes found; ±0.4 kcal/mol)

isomer,energy
N=C=CCCCl,0.0
C=C=C(N)CCl,7.7
NC=C=CCCl,10.0
NC#CCCCl,10.8

---

isomer,energy
CC1=C(F)CCC1N,0.0
CC1=CN[C@@H](C)[C@H]1F,1.4
CC/C(F)=C(/C)C=N,8.3
C/C=C(F)/C(C)=C\N,9.0
CCC1(F)NC=C1C,24.4
CC[C@@H](F)[C@]1(C)C=N1,35.2

---

isomer,energy
CC1(F)CCOC1=O,0.0
O=C1CC(F)CCO1,1.5
O[C@@]12C[C@]1(F)CCO2,43.7
O=C1CC1(F)CCO,57.1

---

isomer,energy
C=C=C(C=C=O)CO,0.0
CC1=C(C#CO)CO1,23.0
C#CC(=C=CO)CO,24.2
CC1=C(CO)C1=C=O,30.2
C=C=C(C#CO)CO,30.8
C=CC1(C#CO)CO1,31.2

---

isomer,energy
BC(C)=C=C(Br)CC=C,0.0
B/C=C\CC(Br)=C=CC,2.1
BC[C@@H]1C[C@]1(Br)C#CC,8.0

---

isomer,energy
CC1=C/C(=C/O)CC1=O,0.0
CC1C=C(C=O)CC1=O,1.1
CC1C=C(C=O)C=C1O,12.8
O=C1C/C(=C\O)[C@@H]2C[C@H]12,18.1
O=C1C/C(=C/O)[C@@H]2C[C@H]12,18.8
C=C(C=O)/C=C(/C)C=O,21.7